Isomers by computed energy, kJ/mol (gas phase, no zero-point energy; best shapes found; ±3 kJ/mol)

O=C1[C@H]2COC[C@H](C2)[C@H]1Br  0
C=CC[C@H]1COC(=O)[C@@H]1Br  2
C=C1C[C@H]2CO[C@]1(O)[C@@H]2Br  40
C=CC[C@@H](C=O)[C@@H](Br)C=O  83
C=CCC1COC(O)=C1Br  101